Calculated barriers (electronic energies, gas phase; relative to separate molecules; closed-shell steps only; machine-learned potential, ±0.03 eV)

reactant: CC1CN=[C:2]([CH3:1])[O:3]C1=N
product: CC(CN=[C:2]=[CH2:1])C(=N)[OH:3]
bonds: broken C1–H4, C2–O3; formed O3–H4
barrier: 2.49 eV

reactant: CC1=NCC(C)[C:1](=[NH:2])[O:3]1
product: C/C(=N/CC(C)[C:1]#[N:2])[OH:3]
bonds: broken C1–O3, N2–H4; formed O3–H4
barrier: 2.52 eV

reactant: CC1=N[CH2:1][CH:2](C)[C:3](=N)[O:4]1
product: CC(N=[CH2:1])=[O:4].C[CH:2]=[C:3]=N
bonds: broken C1–C2, C3–O4
barrier: 2.68 eV

reactant: CC1C[N:2]=C([CH3:1])OC1=N
product: CC1C[NH:2]C(=[CH2:1])OC1=N
bonds: broken C1–H3; formed N2–H3
barrier: 3.08 eV

reactant: CC1=NC[CH:1](C)C(=[NH:2])O1
product: CC1=NC[C:1](C)=C([NH2:2])O1
bonds: broken C1–H3; formed N2–H3
barrier: 3.19 eV

reactant: CC1=N[CH2:1]C(C)[C:2](=N)[O:3]1
product: CC(/N=[CH:1]\C(C)[CH:2]=N)=[O:3]
bonds: broken C1–H4, C2–O3; formed C2–H4
barrier: 3.40 eV

reactant: C/[CH:1]=[C:2]1/CN1N.CC(=O)/[CH:3]=N/[NH2:4]
product: CC(=O)[C@@H:3](N=[NH:4])[C@@H:1](C)[C@H:2]1CN1N
bonds: broken N4–H5; formed C1–C3, C2–H5
barrier: 1.29 eV